Easiest reactions found, calculated (gas phase, no zero-point energy; ±4 kJ/mol)

Start: Cc1ccc(CC=C=CCF)cc1

| product | reaction energy (kJ/mol) | barrier (kJ/mol) |
|---|---|---|
| C#C[C@@H](CF)[C@@H]1C=C(C)C=CC1=C | +129 | 216 |